Easiest reactions found, calculated (gas phase, no zero-point energy; products apart; closed-shell steps only; machine-learned potential, ±0.03 eV)

reaction, barrier, reaction energy (eV)
C[C@H]1[C@H]2CC[C@]1(O)CCN2 >> C[C@H]1C=CC[C@]1(O)CCN  3.09  0.56
C[C@H]1[C@H]2CC[C@]1(O)CCN2 >> CC[C@H]1NCCC(=O)[C@H]1C  3.52  0.03
C[C@H]1[C@H]2CC[C@]1(O)CCN2 >> CCN[C@@H]1CCC(=O)[C@H]1C  3.71  0.10
C[C@H]1[C@H]2CC[C@]1(O)CCN2 >> C[C@@H]1C2=CC[C@H]1NCC2.O  3.85  2.16
C[C@H]1[C@H]2CC[C@]1(O)CCN2 >> CCC1(O)CCC=NCC1  4.39  0.48
C[C@H]1[C@H]2CC[C@]1(O)CCN2 >> CCC1CCC(O)=CCN1  5.04  0.69